Calculated reactions, lowest barriers found (gas phase, no zero-point energy; reactants and products apart; closed-shell steps only; machine-learned potential)

product, barrier, reaction energy (kJ/mol)

From C/N=C1/C[C@@H](C)C[C@](C)(O)O1
C/N=C(\O)CC(C)CC(C)=O	186 ± 3	7 ± 3
C/N=C(/CC(C)C)OC(C)=O	360 ± 3	2 ± 3
C.C/N=C1/CC(C)CC(=O)O1	375 ± 3	18 ± 3

From C/N=N/C(=N)O.ON1C=CC1
CN1N=C(O)N[C@@H]2CN(O)[C@@H]21	112 ± 3	-192 ± 3

From Cc1ccc(COC[O+](C)[B-](F)(F)F)cc1
CF.Cc1ccc(COCOB(F)F)cc1	308 ± 5	92 ± 5

From CO/C(O)=C\CC#N
CO.N#CCC=C=O	184 ± 2	70 ± 2
COC(=O)CCC#N	189 ± 2	-118 ± 2
COC(=O)C1CC1=N	199 ± 2	43 ± 2

From CCCC/C(CN)=N/O
C=C(CCCC)N=O.N	191 ± 3	114 ± 3
CCCC/C(CN)=[NH+]/[O-]	234 ± 3	39 ± 3
C=C(CN)NO.C=CC	267 ± 3	158 ± 3
CC1CCC(CN)=N1.O	267 ± 9	-124 ± 3
CCCCC(CN)N=O	340 ± 3	71 ± 3

From [BH3-][O+](C)Cc1ccc(C)cc1
BOC.Cc1ccc(C)cc1	241 ± 3	-132 ± 3
C=C1C=CC(C)=CC1.[BH3-][O+]=C	247 ± 3	196 ± 3
[BH3-][O+](C)CC1=CCC(C)=C=C1	458 ± 3	321 ± 3

From C#COCCS.NC(=O)CC=S
C=C(OCCS)S/C=C/C(N)=O	95 ± 4	-199 ± 4
N=C(CC=S)O/C=C/OCCS	232 ± 4	-92 ± 4

From C=C=C(C=C)CF
C=C1CC=C1CF	155 ± 2	-14 ± 2
C#C/C(=C\C)CF	204 ± 2	-5 ± 2
C#CC(=C)C=C.F	282 ± 3	43 ± 2
C#C.CC#CCF	305 ± 2	173 ± 2
C=C1/C(=C/C)C1F	314 ± 9	68 ± 2

From S[C@@H]1C=C2CS[C@H]21
S/C=C/C1=CSC1	79 ± 2	-117 ± 2
C1S[C@@]12C[C@H]1S[C@H]12	209 ± 2	-90 ± 2
C1S[C@@H]2[C@H]1[C@H]1S[C@@H]21	243 ± 2	-97 ± 2
SCC1=CC(S)=C1	271 ± 2	64 ± 2

From BC(C)/C(C)=N/C
C[BH2-]C(C)C#[N+]C	181 ± 2	70 ± 2

From CC(C=C=N)CCCN
CC(CC#N)CCCN	280 ± 3	-116 ± 3
C=CCC(C)C=C=N.N	307 ± 3	61 ± 3
CC(C#CN)CCCN	359 ± 3	48 ± 3

From C=C/C(N)=C\OC(=C)OC
C=C(C/C=C(/N)C=O)OC	195 ± 3	-80 ± 3
C=CC(=N)COC(=C)OC	264 ± 3	-6 ± 3
C=C(OC)O[C@@H]1C(=N)[C@H]1C	286 ± 9	88 ± 3